Calculated relative energies of isomers, kcal/mol (gas phase, no zero-point energy; best shapes found; from a machine-learned potential, ±0.6 kcal/mol)

isomer,energy
O=C(/C=C/C(F)F)Cc1cccs1,0.0
O=C(/C=C\C=C/C=S)/C=C/C(F)F,33.0
O=C1C[C@]23C=C[C@H](S2)[C@H](C(F)F)[C@@H]13,35.9

isomer,energy
CCC(C)B(N)Br,0.0
CCC(Br)B(C)N,17.8
CB(N)C(C)CBr,21.0

isomer,energy
N#CC(O)(C[N+](=O)[O-])c1ccccc1,0.0
N#CC(O)(CON=O)c1ccccc1,0.7
N#CC(O)(/C=[N+](\[O-])O)c1ccccc1,13.0

isomer,energy
N/C(=C/CP)C(=O)Cl,0.0
N/C(=C\C=P)C(O)Cl,8.5
NC(/C=C/P)=C(/O)Cl,14.8
NC1=C[C@H](P)[C@@]1(O)Cl,19.0